Addition: 15 computed examples (gas phase, no zero-point energy; relative to separate molecules; closed-shell steps only; machine-learned potential)

(reaction energy, barrier; eV)
O=CO.SCCCl>>OC(O)SCCCl  0.14 ± 0.02  1.70 ± 0.02
C=[N+](C)[O-].CCCl>>CC(Cl)CN(C)O  -0.95 ± 0.02  1.93 ± 0.02
CCO.N#CCCCCl>>N=C(CCO)CCCCl  -0.24 ± 0.03  4.11 ± 0.03
O=C(O)CCCl.[SiH4]>>OC(CCCl)O[SiH3]  -1.03 ± 0.02  1.84 ± 0.02
C=CO.CC([SiH3])Cl>>CC(Cl)[SiH2]CCO  -1.21 ± 0.02  2.16 ± 0.02
C=COC.CC(Cl)c1ccncc1>>C=C(OC)[C@H]1C=C([C@H](C)Cl)CC=N1  0.22 ± 0.04  2.64 ± 0.04
CC(Cl)CC#N.O=CO>>CC(Cl)CC(=N)OC=O  -0.06 ± 0.03  0.95 ± 0.03
C#N.CC(Cl)[Si](C)(C)C>>CC(Cl)[Si](C)(C)CC=N  -0.33 ± 0.03  3.98 ± 0.03
CC(Cl)C=O.O=[O+][O-]>>CC(Cl)(C=O)OOO  -1.92 ± 0.02  0.98 ± 0.09
Br.ClCCc1cccs1>>ClCCC1=CCC(Br)S1  -0.02 ± 0.03  1.48 ± 0.03
CC(Cl)c1ccc(N)cc1.Cl>>C[C@H](Cl)C1=C[C@@H](Cl)[C@H](N)C=C1  0.84 ± 0.03  2.50 ± 0.03
C=[O+][O-].CC(Cl)Cl>>CC(Cl)(Cl)COO  -2.26 ± 0.02  1.11 ± 0.02
CC(=O)OC(C)Cl.CCO>>C[C@H](Cl)O[C@](C)(O)CCO  -0.06 ± 0.03  3.57 ± 0.03
BC(O)=C(C)C.N#COC(N)F>>[BH2-]=C(O)C(C)(C)N=C=[O+]C(N)F  1.50 ± 0.09  1.82 ± 0.04
C=C1CNN1O.FC#CC(F)Cl>>ON1NCC1CC(F)=C=C(F)Cl  -1.81 ± 0.04  0.98 ± 0.04